Lowest calculated barriers found (gas phase, no zero-point energy; reactants and products apart; from a machine-learned potential, ±1 kcal/mol)

reaction, reaction energy, barrier (kcal/mol)
NN.O=S(=O)(Cl)COc1ccccc1 -> Cl.NNS(=O)(=O)COc1ccccc1 | -10.1 | 14.2